Easiest reactions found, calculated (gas phase, electronic energies; reactants and products apart; closed-shell steps only; machine-learned potential)

reaction, barrier, reaction energy (kcal/mol)
CC(O)(/C=C/O)CCF -> CC(O)(CC=O)CCF | 62.0 ± 0.6 | -11.2 ± 0.6
CC(O)(/C=C/O)CCF -> C=CC(C)(O)/C=C/O.F | 62.2 ± 0.7 | 12.7 ± 0.6
CC(O)(/C=C/O)CCF -> C=C(/C=C/O)CCF.O | 65.7 ± 0.6 | 10.4 ± 0.6
CC(O)(/C=C/O)CCF -> C/C(=C/C=O)CCF.O | 65.9 ± 0.7 | 1.4 ± 0.6
CC(O)(/C=C/O)CCF -> CC(=C=CO)CCF.O | 73.7 ± 0.6 | 25.7 ± 0.6
CC(O)(/C=C/O)CCF -> C[C@]1(CCF)O[C@@H]1CO | 75.4 ± 0.6 | 11.2 ± 0.6
O=C1CC(O)(Cl)C=N1 -> Cl.O=C1C=NC(=O)C1 | 33.3 ± 0.6 | 8.1 ± 0.6
O=C1CC(O)(Cl)C=N1 -> Cl.O=C1C=C(O)C=N1 | 45.9 ± 0.6 | 17.0 ± 0.6
O=C1CC(O)(Cl)C=N1 -> C=C(O)/N=C\C(=O)Cl | 58.2 ± 0.6 | 21.1 ± 0.6
O=C1CC(O)(Cl)C=N1 -> O.O=C1C=C(Cl)C=N1 | 70.0 ± 0.6 | 18.6 ± 0.6
O=C1CC(O)(Cl)C=N1 -> Cl.O=C1CC(O)=C=N1 | 75.1 ± 2.1 | 75.8 ± 2.1
O=C1CC(O)(Cl)C=N1 -> OC1=CC(O)(Cl)C=N1 | 77.1 ± 0.6 | 14.6 ± 0.6
O=C1CC(O)(Cl)C=N1 -> C=NC(=O)CC(=O)Cl | 85.5 ± 2.1 | 3.5 ± 0.6
O=C1CC(O)(Cl)C=N1 -> CC(=O)/N=C\C(=O)Cl | 87.7 ± 0.6 | 3.2 ± 0.6
CO[C@H]1C[C@]1(C)C=O -> CO/C=C/C(C)=C\O | 49.2 ± 0.3 | -2.6 ± 0.3
CO[C@H]1C[C@]1(C)C=O -> CO/C(C)=C(\C)C=O | 61.9 ± 2.0 | -11.9 ± 0.3
CO[C@H]1C[C@]1(C)C=O -> C=C(OC)/C(C)=C\O | 67.8 ± 0.4 | -7.7 ± 0.3
C=NC#CBO.O=N/C=C\F -> O=N[C@H]1CN=C=C(BO)[C@H]1F | 19.7 ± 0.8 | -23.5 ± 0.8
C=NC#CBO.O=N/C=C\F -> O=[N+]=CC(F)CN=C=C=[BH-]O | 25.0 ± 2.1 | -2.8 ± 2.1
C=NC#CBO.O=N/C=C\F -> C=NC#CB(O)O/N=C/CF | 38.0 ± 0.8 | -75.4 ± 0.8
C#CC(=C)C#C.CNC1(N)CN1 -> C#CC(C)=C=C[C@H]1N[C@]1(N)NC | 65.4 ± 0.9 | -30.2 ± 0.8
CCSC(C)(CN)CON -> CCSCC(C)(CN)ON | 66.0 ± 0.7 | -3.7 ± 0.7
CCSC(C)(CN)CON -> C/C(=C/ON)CN.CCS | 69.6 ± 0.7 | 20.8 ± 0.7
CCSC(C)(CN)CON -> C=N.CCSC(C)CON | 103.7 ± 0.7 | 22.8 ± 0.7
CN1C[C@H](N)[C@]1(C)C[SiH3] -> C/C(=C/N)C[SiH3].C=NC | 59.2 ± 2.1 | 11.4 ± 0.7
CN1C[C@H](N)[C@]1(C)C[SiH3] -> C.CN1CC(N)/C1=C\[SiH3] | 85.7 ± 2.1 | 12.7 ± 0.6
CN/C(N)=N/C(C)C -> C[NH2+]C(=N)[N-]C(C)C | 47.9 ± 0.6 | 31.3 ± 0.6
CN/C(N)=N/C(C)C -> C/N=C(/[NH3+])[N-]C(C)C | 53.0 ± 0.6 | 43.2 ± 0.6
CN/C(N)=N/C(C)C -> CN=C=NC(C)C.N | 56.2 ± 0.6 | 23.1 ± 0.6
CN/C(N)=N/C(C)C -> CNC(=N)N=C(C)C.[H][H] | 60.2 ± 0.6 | 28.4 ± 0.6
CN/C(N)=N/C(C)C -> C.C/C=N/C(=N)NC | 63.1 ± 0.6 | 17.0 ± 0.6
CN/C(N)=N/C(C)C -> C.C/C=N\C(=N)NC | 67.3 ± 0.6 | 18.2 ± 0.6